[1,3] hydrogen shift, calculated barrier and reaction energy (gas phase, electronic energies; closed-shell steps only; machine-learned potential, ±0.7 kcal/mol)

barrier, reaction energy in kcal/mol
C/C=C/C(Br)=C=C(C)NC → C=C(/C=C(Br)\C=C\C)NC: 59.1, -11.4
CC[SiH](C)CC(=C=N)NC → CC[SiH](C)C/C(C=N)=N\C: 39.5, -20.2
C=C(CC(C)=O)N(C)SS → C=C(/C=C(\C)O)N(C)SS: 70.0, 10.7
CC(C)C(=O)C(=O)CO → CC(C)C(=O)/C(O)=C\O: 70.3, 1.0